Easiest reactions found, calculated (gas phase, electronic energies; from a machine-learned potential, ±0.6 kcal/mol)

reaction, barrier, reaction energy (kcal/mol)
N[C@H]1[C@@H]2C[C@@]1(Cl)SO2 -> N/C=C/CC(Cl)=S=O | 38.6 | -7.0